Calculated reactions, lowest barriers found (electronic energies, gas phase; reactants and products apart; closed-shell steps only; from a machine-learned potential)

reactant: C=CC#CCC(O)F
product: C=C=CC=C.O=CF
barrier: 1.90 ± 0.02 eV
reaction energy: 0.45 ± 0.02 eV

reactant: C=CC#CCC(O)F
product: C=CC#CCC=O.F
barrier: 2.08 ± 0.02 eV
reaction energy: 0.58 ± 0.02 eV

reactant: C=CC#CCC(O)F
product: C=CC#C/C=C/O.F
barrier: 2.55 ± 0.02 eV
reaction energy: 0.73 ± 0.02 eV

reactant: C=CC#CCC(O)F
product: C=CC#C/C=C/F.O
barrier: 3.27 ± 0.02 eV
reaction energy: 0.95 ± 0.02 eV

reactant: COC1(SC(=O)Cl)CO1
product: COC(=O)COC(=S)Cl
barrier: 1.34 ± 0.03 eV
reaction energy: -1.08 ± 0.03 eV

reactant: COC1(SC(=O)Cl)CO1
product: COC(=S)COC(=O)Cl
barrier: 1.41 ± 0.03 eV
reaction energy: -1.19 ± 0.03 eV

reactant: COC1(SC(=O)Cl)CO1
product: COC1(OC(=S)Cl)CO1
barrier: 2.07 ± 0.03 eV
reaction energy: 0.69 ± 0.03 eV

reactant: COC1(SC(=O)Cl)CO1
product: COC(=O)Cl.S=C1CO1
barrier: 2.34 ± 0.03 eV
reaction energy: 0.46 ± 0.03 eV

reactant: CC(N)=C=[O+]C(C)(C)C
product: CC(N)=C=[O+]CC(C)C
barrier: 1.42 ± 0.03 eV
reaction energy: 0.40 ± 0.03 eV

reactant: CC(N)=C=[O+]C(C)(C)C
product: CC(=N)/C=[O+]\C(C)(C)C
barrier: 1.79 ± 0.03 eV
reaction energy: -0.34 ± 0.03 eV

reactant: C=COC#CN(O)BC
product: C#C.CBN(O)C=C=O
barrier: 1.88 ± 0.03 eV
reaction energy: 0.01 ± 0.03 eV

reactant: C=COC#CN(O)BC
product: C=CC([O-])=C=[N+](O)BC
barrier: 2.01 ± 0.03 eV
reaction energy: -0.64 ± 0.03 eV

reactant: C=COC#CN(O)BC
product: C=COC=C=[N+]([O-])BC
barrier: 2.22 ± 0.03 eV
reaction energy: 0.52 ± 0.03 eV

reactant: C=COC#CN(O)BC
product: C=COC=C=[N+]1O[BH-]1C
barrier: 2.25 ± 0.03 eV
reaction energy: -0.30 ± 0.03 eV

reactant: C=COC#CN(O)BC
product: C=COC#CNB(C)O
barrier: 3.41 ± 0.03 eV
reaction energy: -3.78 ± 0.03 eV

reactant: C=COC=O.CCC1(N)NO1
product: C=CO.CCC1(NC=O)NO1
barrier: 1.60 ± 0.03 eV
reaction energy: -0.18 ± 0.03 eV

reactant: C=COC=O.CCC1(N)NO1
product: CC[C@]1(N)N[C@@H](OC=O)CO1
barrier: 1.84 ± 0.10 eV
reaction energy: -3.30 ± 0.03 eV

reactant: OC(O)=C1OCCCC1O
product: O.O=C(O)C1=CCCCO1
barrier: 1.28 ± 0.02 eV
reaction energy: -0.61 ± 0.02 eV

reactant: OC(O)=C1OCCCC1O
product: O.O=C=C1OCCCC1O
barrier: 2.24 ± 0.02 eV
reaction energy: 0.97 ± 0.02 eV

reactant: OC(O)=C1OCCCC1O
product: C=CCC(O)C(=O)C(O)O
barrier: 2.68 ± 0.02 eV
reaction energy: 0.11 ± 0.02 eV

reactant: OC(O)=C1OCCCC1O
product: CCCC(O)C(=O)C(=O)O
barrier: 2.70 ± 0.09 eV
reaction energy: -0.81 ± 0.02 eV

reactant: OC(O)=C1OCCCC1O
product: O=C(O)[C@H]1OCCC[C@@H]1O
barrier: 2.79 ± 0.02 eV
reaction energy: -1.03 ± 0.02 eV

reactant: C/C=C(/C)C(C)(Br)C=N
product: Br.C=C/C(C)=C(\C)C=N
barrier: 1.61 ± 0.03 eV
reaction energy: 0.57 ± 0.03 eV

reactant: C/C=C(/C)C(C)(Br)C=N
product: Br.C=C(C=N)/C(C)=C\C
barrier: 1.82 ± 0.03 eV
reaction energy: 0.63 ± 0.03 eV

reactant: C/C=C(/C)C(C)(Br)C=N
product: C#N.C/C=C(/C)C(C)Br
barrier: 4.37 ± 0.03 eV
reaction energy: 0.22 ± 0.03 eV

reactant: NCOC(O)(C=S)CF
product: NC=O.O=C(CF)CS
barrier: 1.37 ± 0.03 eV
reaction energy: -0.77 ± 0.03 eV

reactant: NCOC(O)(C=S)CF
product: NC=O.O/C(=C\S)CF
barrier: 1.47 ± 0.03 eV
reaction energy: -0.51 ± 0.03 eV

reactant: NCOC(O)(C=S)CF
product: NCO.O=C(C=S)CF
barrier: 1.97 ± 0.03 eV
reaction energy: 0.50 ± 0.03 eV

reactant: C[SiH2][C@](C)(N)[C@H](C)CN
product: C=C(C)C(C)(N)[SiH2]C.N
barrier: 3.00 ± 0.03 eV
reaction energy: 0.52 ± 0.03 eV

reactant: C[SiH2][C@](C)(N)[C@H](C)CN
product: C=C([SiH2]C)C(C)CN.N
barrier: 3.02 ± 0.03 eV
reaction energy: 0.54 ± 0.03 eV

reactant: C[SiH2][C@](C)(N)[C@H](C)CN
product: CCCN.C[SiH2]C(C)=N
barrier: 4.36 ± 0.03 eV
reaction energy: 0.71 ± 0.03 eV

reactant: CC(C)=C(C)SCCl
product: C=S.CC(C)=C(C)Cl
barrier: 2.44 ± 0.09 eV
reaction energy: 1.04 ± 0.02 eV

reactant: CC(C)=C(C)SCCl
product: CC(=S)C(C)(C)CCl
barrier: 2.57 ± 0.09 eV
reaction energy: -0.22 ± 0.02 eV

reactant: CC(C)=C(C)SCCl
product: CC(C)=C(C)CSCl
barrier: 2.60 ± 0.02 eV
reaction energy: 0.02 ± 0.02 eV

reactant: CC(C)=C(C)SCCl
product: C=C=C(C)C.SCCl
barrier: 3.42 ± 0.03 eV
reaction energy: 1.59 ± 0.02 eV

reactant: C[C@H](CCl)O[C@@H](S)C=O
product: CC(O)CCl.O=CC=S
barrier: 1.72 ± 0.03 eV
reaction energy: 0.60 ± 0.03 eV

reactant: C[C@H](CCl)O[C@@H](S)C=O
product: CC(CCl)OC=S.[C-]#[O+].[H][H]
barrier: 2.65 ± 0.03 eV
reaction energy: 0.88 ± 0.03 eV

reactant: C=CCC(=O)C[SiH2]C
product: C=CC/C(O)=C/[SiH2]C
barrier: 2.67 ± 0.02 eV
reaction energy: 0.38 ± 0.02 eV

reactant: C=CCC(=O)C[SiH2]C
product: C=CC.C[SiH2]C=C=O
barrier: 2.82 ± 0.02 eV
reaction energy: 0.83 ± 0.02 eV

reactant: C=CCC(=O)C[SiH2]C
product: C[SiH2]/C=C1/CCCO1
barrier: 2.96 ± 0.09 eV
reaction energy: -0.05 ± 0.02 eV

reactant: C=CCC(=O)C[SiH2]C
product: C[SiH2]/C=C1\CCCO1
barrier: 2.98 ± 0.09 eV
reaction energy: -0.03 ± 0.02 eV

reactant: C=CCC(=O)C[SiH2]C
product: C[SiH2]CC1C=CCO1
barrier: 3.11 ± 0.09 eV
reaction energy: 0.30 ± 0.02 eV